Computed reactions, easiest found (electronic energies, gas phase; reactants and products apart; closed-shell steps only; machine-learned potential)

CCOC1(N)NCCS1
  CCO/C(N)=[NH+]\CC[S-]   Ea = 1.15 ± 0.03 eV, ΔE = 1.05 ± 0.03 eV
  CCO.NC1=NCCS1   Ea = 1.71 ± 0.03 eV, ΔE = 0.14 ± 0.03 eV
  CCO.N=C1NCCS1   Ea = 1.88 ± 0.03 eV, ΔE = 0.26 ± 0.03 eV
  CCOC1=NCCS1.N   Ea = 2.27 ± 0.03 eV, ΔE = 0.11 ± 0.03 eV

C#CC#CCN.ClC1=CCC1
  C=C(C#CCN)C1(Cl)C=CC1   Ea = 1.75 ± 0.03 eV, ΔE = -1.54 ± 0.03 eV

C=CO/C(C)=C(/N)CCO
  C=C1O[C@@H](C)[C@]1(N)CCO   Ea = 2.79 ± 0.03 eV, ΔE = -0.10 ± 0.03 eV
  C=CO/C(C)=C(/N)C=C.O   Ea = 2.98 ± 0.03 eV, ΔE = 0.40 ± 0.03 eV

CNO[C@@]1(C)C[C@H]1CN
  C=N.C[C@]1(O)C[C@H]1CN   Ea = 2.65 ± 0.03 eV, ΔE = -0.77 ± 0.03 eV
  C[NH+]([O-])C1(C)CC1CN   Ea = 2.87 ± 0.09 eV, ΔE = 0.41 ± 0.03 eV
  C=N.CNOC1(C)CC1   Ea = 4.47 ± 0.03 eV, ΔE = 0.99 ± 0.03 eV